Computed reactions, easiest found (electronic energies, gas phase; reactants and products apart; machine-learned potential, ±3 kJ/mol)

product, barrier, reaction energy (kJ/mol)

Start: C=C1CC1(C)F.S=CC1CCS1
C[C@]1(F)C=C1C[C@@H](S)[C@@H]1CCS1	86	-98  (addition)
C[C@]1(F)C[C@@H]1CS/C=C1\CCS1	92	-165  (addition)

Start: CCSO/C(C)=C/O
CC(=O)CO.CC=S	118	-38
C=C=CO.CCSO	342	+132